Easiest reactions found, calculated (electronic energies, gas phase; products apart; from a machine-learned potential)

CC1(N)CS1
1. CC(=N)CS; Ea = 22.4 ± 0.3 kcal/mol; energy change -1.4 ± 0.3 kcal/mol
2. C=C(N)CS; Ea = 38.2 ± 0.4 kcal/mol; energy change +1.2 ± 0.4 kcal/mol
3. CC(N)C=S; Ea = 40.3 ± 0.4 kcal/mol; energy change +5.3 ± 0.3 kcal/mol
4. C/C(N)=C\S; Ea = 40.9 ± 0.4 kcal/mol; energy change +0.8 ± 0.3 kcal/mol
5. CCC(N)=S; Ea = 73.8 ± 2.0 kcal/mol; energy change -13.8 ± 0.3 kcal/mol
6. NC1CSC1; Ea = 82.9 ± 0.4 kcal/mol; energy change +5.6 ± 0.3 kcal/mol
CN(N)C1=CC(=N)C1=S
1. CN(N)C(=C=S)C=C=N; Ea = 40.3 ± 0.6 kcal/mol; energy change +23.0 ± 0.6 kcal/mol
2. C=NC1=CC(=N)C1=S.N; Ea = 72.0 ± 0.6 kcal/mol; energy change +1.4 ± 0.6 kcal/mol
3. C[N+](=N)C1=C([S-])C(=N)C1; Ea = 86.7 ± 2.1 kcal/mol; energy change +4.9 ± 0.7 kcal/mol
4. C=C(C(=S)C#N)N(C)N; Ea = 89.9 ± 0.6 kcal/mol; energy change -6.1 ± 0.6 kcal/mol